Computed reactions, easiest found (gas phase, no zero-point energy; products apart)

C=CP(C)C(C)(C)CC
- C/C=P/C.CC=C(C)C: activation energy 2.19 ± 0.03 eV, ΔE 0.93 ± 0.03 eV
- C/C=P\C.CC=C(C)C: activation energy 2.20 ± 0.03 eV, ΔE 0.95 ± 0.03 eV
- C/C=P\C.C=C(C)CC: activation energy 2.23 ± 0.03 eV, ΔE 1.00 ± 0.03 eV
- C/C=P/C.C=C(C)CC: activation energy 2.26 ± 0.03 eV, ΔE 0.97 ± 0.03 eV
- C#C.CCC(C)(C)PC: activation energy 4.08 ± 0.09 eV, ΔE 1.82 ± 0.03 eV  (loss of acetylene)
- CC1CCP(C)C1(C)C: activation energy 4.23 ± 0.03 eV, ΔE -0.88 ± 0.03 eV